[1,2] shift of a group, calculated barrier and reaction energy (electronic energies, gas phase; closed-shell steps only; from a machine-learned potential)

(barrier, reaction energy; kcal/mol)
- FC1(Br)CCC(=S)S1 → F[C-]1CCC(=S)[S+]1Br: 46.0 ± 0.6, +36.5 ± 0.6
- CCC1CN(C)NS1 → CCC1CN(C)S1=N: 47.6 ± 2.1, +16.6 ± 0.6
- CCC1(C)CCCSC1 → [CH2-][S+]1CCCC1(C)CC: 85.3 ± 2.1, +53.0 ± 0.6
- C=[N+]=NC(C)(C)C → C=N[N+](C)=C(C)C: 33.5 ± 0.5, -24.1 ± 0.5
- CCC1(Cl)CCSNC1 → CCC1(Cl)CC[NH+]([S-])C1: 63.9 ± 2.1, +18.9 ± 0.7
- C=CC(C)C(=O)BC → C=CC(C)[BH-](C)C#[O+]: 15.6 ± 0.6, -10.5 ± 0.6